Isomers, calculated energies in kcal/mol (electronic energies, gas phase; best shapes found)

C=CBC(C)=O  0
CC1=[O+]CC=[BH-]1  3 ± 1
CC1=[BH-]CC=[O+]1  18 ± 1

C[C@H]1C=CC(O)=C[C@]1(N)F  0
C[C@@H]1C(F)=CC(O)=C[C@@H]1N  9 ± 1
C[C@H]1CC=C(O)[C@H]2N[C@@]12F  19 ± 1
C/C=C/C=C(O)\C=C(\N)F  20 ± 1

C/C=C(\C=S)SS  0
C=C/C(=C/S)SS  0
SS[C@]12CC[C@H]1S2  8 ± 1
SSC1=CCC1S  9 ± 1

[OH+]=CC1(F)[BH2-]C1  0
B[C@]1(F)C[C@H]1O  11 ± 1
B=C(F)C(C)O  31 ± 1
B=C(F)CCO  33 ± 1

C=C=NC#C[SiH3]  0
C=C=NC1=C[SiH2]1  4 ± 1
C#CN=C=C[SiH3]  5 ± 1
C#C/N=C/C=[SiH2]  13 ± 1
[SiH3]C1[C]N=C=C1  48 ± 2

C=C(P)N(O)C=O  0
O=CC1(P)CN1O  21 ± 1
O=N[C@H]1OC[C@H]1P  35 ± 1
O=NC1(P)COC1  35 ± 1
O[N+]1=COC[C-]1P  47 ± 1
ON1[C@H]2OC[C@]21P  47 ± 1